Calculated reactions (gas phase, no zero-point energy; reactants and products apart; closed-shell steps only)

CC(O)C([CH2:3][O:2][CH3:1])=[C:4]=O>>CC(O)C(=[CH2:3])[CH:4]=O.[CH2:1]=[O:2]
broken C1-H5, O2-C3; formed C4-H5
ΔE = 35 ± 2 kJ/mol   Ea = 215 ± 2 kJ/mol

COC[C:1](=C=[O:2])[CH:3](C)[OH:4]>>COC[C:1]#C[OH:2].C[CH:3]=[O:4]
broken C1-C3, O4-H5; formed O2-H5
ΔE = 204 ± 2 kJ/mol   Ea = 222 ± 2 kJ/mol

COC[C:1](=C=O)[CH:2](C)[OH:3]>>COC[CH:1]=C=O.C[CH:2]=[O:3]
broken C1-C2, O3-H4; formed C1-H4
ΔE = 70 ± 2 kJ/mol   Ea = 273 ± 2 kJ/mol

COCC(=C=O)[CH:1]([CH3:2])[OH:3]>>COCC(=C=O)[CH:1]=[CH2:2].[OH2:3]
broken C1-O3, C2-H4; formed O3-H4
ΔE = 60 ± 2 kJ/mol   Ea = 289 ± 2 kJ/mol

COC[C:1](=C=[O:2])[CH:3](O)[CH3:4]>>COC[C:1]#C[OH:2].O[CH:3]=[CH2:4]
broken C1-C3, C4-H5; formed O2-H5
ΔE = 243 ± 2 kJ/mol   Ea = 294 ± 2 kJ/mol

COC[C:1](=C=O)[CH:2](O)[CH3:3]>>COC[CH:1]=C=O.O[CH:2]=[CH2:3]
broken C1-C2, C3-H4; formed C1-H4
ΔE = 109 ± 2 kJ/mol   Ea = 354 ± 2 kJ/mol

C/[CH:2]=C1\NC1=[CH2:1].CC(C)(Br)[SH:3]>>CC(C)(Br)[S:3][CH2:1]C1=C([CH2:2]C)N1
broken S3-H4; formed C1-S3, C2-H4
ΔE = -24 ± 3 kJ/mol   Ea = 165 ± 4 kJ/mol

CC(=O)C(=[O:1])[CH2:2]c1ccc(F)cc1>>CC(=O)/C([OH:1])=[CH:2]/c1ccc(F)cc1
broken C2-H3; formed O1-H3
ΔE = -11 ± 4 kJ/mol   Ea = 313 ± 4 kJ/mol

C[C:1](C(=O)Cc1c[cH:3]c(F)c[cH:4]1)=[O:2]>>C[C@:1]12C(=O)CC3=C[C@H:3]1C(F)=C[C@@H:4]3[O:2]2
formed C1-C3, O2-C4
ΔE = 312 ± 4 kJ/mol   Ea = 349 ± 4 kJ/mol

CC(=O)C(=O)[CH2:1]c1ccc(F)c[cH:2]1>>CC(=O)C(=O)/[CH:1]=C1\C=CC(F)=C[CH2:2]1
broken C1-H3; formed C2-H3
ΔE = 117 ± 4 kJ/mol   Ea = 374 ± 4 kJ/mol

CCC/[CH:3]=[N:4]\C.[SiH3]CC(=[O:1])[OH:2]>>CCC[CH:3]([O:1]C(C[SiH3])=[O:2])[NH:4]C
broken O2-H5; formed O1-C3, H5-N4
ΔE = -73 ± 3 kJ/mol   Ea = 5 ± 3 kJ/mol

CCC/[CH:3]=N\[CH3:4].O[C:2](C[SiH3])=[O:1]>>CCC[C@@H:3](N=[CH2:4])[O:1][C@@H:2](O)C[SiH3]
broken C4-H5; formed O1-C3, C2-H5
ΔE = 35 ± 3 kJ/mol   Ea = 231 ± 3 kJ/mol

O=NC(=O)O[CH:1]1[NH:2][O:3]1>>O=NC(=O)O[C:1]([NH2:2])=[O:3]
broken C1-H4, N2-O3; formed N2-H4
ΔE = -302 ± 9 kJ/mol   Ea = 174 ± 9 kJ/mol

O=C(COC(F)(F)F)C(=O)[CH2:1]c1ccc(F)c[cH:2]1>>O=C(COC(F)(F)F)C(=O)/[CH:1]=C1\C=CC(F)=C[CH2:2]1
broken C1-H3; formed C2-H3
ΔE = 115 ± 5 kJ/mol   Ea = 371 ± 5 kJ/mol

CC(=NN=[C:2]=N)[CH3:1]>>CC(/N=N\[CH:2]=N)=[CH2:1]
broken C1-H3; formed C2-H3
ΔE = 90 ± 2 kJ/mol   Ea = 223 ± 2 kJ/mol

CC(=NN=C=[NH:2])[CH3:1]>>CC(/N=N/[C][NH2:2])=[CH2:1]
broken C1-H3; formed N2-H3
ΔE = 133 ± 2 kJ/mol   Ea = 264 ± 2 kJ/mol

CC(C)=N[N:1]=[C:2]=[NH:3]>>CC(C)=N[N:1]1[CH:2]=[N:3]1
broken N3-H4; formed N1-N3, C2-H4
ΔE = 205 ± 2 kJ/mol   Ea = 299 ± 9 kJ/mol

CC[C:1]1([NH2:2])C=C[CH2:3]CC1>>CC[C:1]1=CC=[CH:3]CC1.[NH3:2]
broken C1-N2, C3-H4; formed N2-H4
ΔE = 50 ± 3 kJ/mol   Ea = 230 ± 3 kJ/mol

CCC1([NH2:1])CCCC=[CH:2]1>>CCC1([NH3+:1])CCCC=[C-:2]1
broken C2-H3; formed N1-H3
ΔE = 299 ± 3 kJ/mol   Ea = 302 ± 3 kJ/mol

CC[C:1]1([NH2:2])C=CCC[CH2:3]1>>CC[C:1]1=[CH:3]CCC=C1.[NH3:2]
broken C1-N2, C3-H4; formed N2-H4
ΔE = 53 ± 3 kJ/mol   Ea = 312 ± 3 kJ/mol

CCC1([NH2:1])CCC[CH:3]=[CH:2]1>>CC[C@]12CCC[CH2:3][C@H:2]1[NH:1]2
broken N1-H4; formed N1-C2, C3-H4
ΔE = 41 ± 3 kJ/mol   Ea = 344 ± 3 kJ/mol